Calculated relative energies of isomers, kcal/mol (electronic energies, gas phase; best shapes found; machine-learned potential, ±0.7 kcal/mol)

| isomer | energy |
|---|---|
| CC(Br)/C(F)=C/O | 0.0 |
| C/C=C(/F)C(O)Br | 1.8 |
| C[C@H](Br)[C@@H](F)[C]O | 43.1 |

| isomer | energy |
|---|---|
| C[C@H]1C(=N)CCO[C@@H]1CF | 0.0 |
| CC1=C(N)CCOC1CF | 2.6 |
| C[C@H]1C(N)=CCO[C@@H]1CF | 4.6 |
| CCC(CF)OCCC#N | 4.8 |
| C/C(=C\CF)C(=N)CCO | 11.4 |
| C=CC(=N)[C@H](C)[C@H](O)CF | 11.8 |